Easiest reactions found, calculated (gas phase, electronic energies; products apart, ions in contact; closed-shell steps only; machine-learned potential)

CCC1(C)OCOCN1C[SiH3]
- C=O.C=O.CC/C(C)=N\C[SiH3]: Ea = 43 ± 1 kcal/mol, ΔE 38 ± 1 kcal/mol
- C=NC[SiH3].C=O.CCC(C)=O: Ea = 44 ± 1 kcal/mol, ΔE 30 ± 1 kcal/mol
- C/C=C(/C)N(C[SiH3])COCO: Ea = 55 ± 1 kcal/mol, ΔE 12 ± 1 kcal/mol


C/C=N/C(CO)(CF)OC
- C=O.CC/N=C(\CO)CF: Ea = 48 ± 1 kcal/mol, ΔE 19 ± 1 kcal/mol
- C=O.CC/N=C(/CF)OC: Ea = 52 ± 1 kcal/mol, ΔE 19 ± 1 kcal/mol
- COC(C)/N=C(/CO)CF: Ea = 60 ± 1 kcal/mol, ΔE 1 ± 1 kcal/mol
- C/C=N/C(=C\F)CO.CO: Ea = 69 ± 1 kcal/mol, ΔE 20 ± 1 kcal/mol


C[Si@@H]1CNCC[C@@H]1Cl
- C[Si@@H](Cl)[C@H]1CCNC1: Ea = 50 ± 1 kcal/mol, ΔE -30 ± 1 kcal/mol
- C[Si]1(Cl)CCCNC1: Ea = 51 ± 1 kcal/mol, ΔE -40 ± 1 kcal/mol
- C[SiH]1C=CC[NH2+]C1.[Cl-]: Ea = 63 ± 1 kcal/mol, ΔE 6 ± 1 kcal/mol
- C[Si]1(C)NCCC1Cl: Ea = 74 ± 1 kcal/mol, ΔE -30 ± 1 kcal/mol
- C=[SiH]CNCCCCl: Ea = 96 ± 1 kcal/mol, ΔE 49 ± 1 kcal/mol
- C=NC[Si@@H](C)[C@H](C)Cl: Ea = 108 ± 1 kcal/mol, ΔE 12 ± 1 kcal/mol


CC(=O)O[Si](C)(C)C(O)C=O
- C[C@@]1(O)O[C@@H](C=O)[Si](C)(C)O1: Ea = 48 ± 1 kcal/mol, ΔE 10 ± 1 kcal/mol
- CC(=O)O[Si](C)(C)/C(O)=C\O: Ea = 66 ± 1 kcal/mol, ΔE 7 ± 1 kcal/mol
- CC(=O)O[Si](C)(C)C=O.[C-]#[O+].[H][H]: Ea = 71 ± 1 kcal/mol, ΔE 37 ± 1 kcal/mol
- C=C(O)O[Si](C)(C)C(O)C=O: Ea = 77 ± 1 kcal/mol, ΔE 26 ± 1 kcal/mol
- C=C=O.C[Si](C)(O)C(O)C=O: Ea = 77 ± 1 kcal/mol, ΔE 37 ± 1 kcal/mol
- CC(=O)O[Si](C)(C)C=C=O.O: Ea = 82 ± 1 kcal/mol, ΔE 0 ± 1 kcal/mol
- C=O.CC(=O)O[Si](C)(C)C=O: Ea = 114 ± 1 kcal/mol, ΔE 31 ± 1 kcal/mol


CN(COC(F)(F)F)N=O
- C=NC.O=NOC(F)(F)F: Ea = 46 ± 1 kcal/mol, ΔE 34 ± 1 kcal/mol
- CO/N=N/COC(F)(F)F: Ea = 57 ± 1 kcal/mol, ΔE 9 ± 1 kcal/mol
- C/N=C\OC(F)(F)F.N=O: Ea = 59 ± 1 kcal/mol, ΔE 28 ± 2 kcal/mol
- C=NCOC(F)(F)F.N=O: Ea = 62 ± 1 kcal/mol, ΔE 32 ± 2 kcal/mol
- C/N=N/OC(F)(F)F.C=O: Ea = 97 ± 1 kcal/mol, ΔE 24 ± 1 kcal/mol


CN(CCCl)N=O
- C/N=C/CCl.N=O: Ea = 58 ± 1 kcal/mol, ΔE 32 ± 2 kcal/mol
- C=CN(C)N=O.Cl: Ea = 65 ± 1 kcal/mol, ΔE 15 ± 1 kcal/mol
- C/N=N\O.C=CCl: Ea = 73 ± 1 kcal/mol, ΔE 24 ± 1 kcal/mol


N[C@@H]1NC[C@@H](O)O1
- N=CNCC(O)O: Ea = 29 ± 1 kcal/mol, ΔE -3 ± 1 kcal/mol
- N/C=N/CC(O)O: Ea = 37 ± 1 kcal/mol, ΔE -1 ± 1 kcal/mol
- NC(O)NCC=O: Ea = 46 ± 1 kcal/mol, ΔE 5 ± 1 kcal/mol


O=C=C1SCC1F
- O=C(F)C1=CCS1: Ea = 46 ± 1 kcal/mol, ΔE -22 ± 1 kcal/mol
- F.O=C=C1C=CS1: Ea = 58 ± 1 kcal/mol, ΔE 13 ± 1 kcal/mol
- O=C=C1SC1CF: Ea = 66 ± 1 kcal/mol, ΔE 8 ± 1 kcal/mol